Isomers, calculated energies in kcal/mol (electronic energies, gas phase; best shapes found)

CN(C)N1CCCCS1 < CN(C)/N=C/CCCS < C=CCC[NH+]([S-])N(C)C < C=CCC/[SH]=N\N(C)C
0.0, 0.3 ± 0.7, 26.8 ± 0.6, 50.8 ± 0.6

N=C(CC=O)/C(=N\O)NN < NN/C(N=O)=C(/N)CC=O < N/N=C(\N=O)C(N)CC=O < NN/C(N=O)=C(N)\C=C/O
0.0, 10.5 ± 0.7, 12.9 ± 2.1, 13.4 ± 0.7

CCCCC(=O)F < OC1(F)CCCC1 < C[C@@H]1CC[C@@]1(O)F < CCC/C=C(\O)F < CCC/C=C(/O)F
0.0, 3.8 ± 0.5, 20.6 ± 0.5, 24.5 ± 0.5, 24.8 ± 0.5

COCC#C/N=C(\[SiH3])C[SiH3] < COCC=C=NC1([SiH3])C[SiH2]1 < COCC=C=NC(=[SiH2])C[SiH3]
0.0, 0.9 ± 0.7, 9.5 ± 0.7

C=C/C(C)=C(/CO)C(C)(C)C < C[C@H]1[C@]2(C(C)(C)C)CO[C@]12C < CC1=C(C)C1(CO)C(C)(C)C
0.0, 11.7 ± 0.5, 16.7 ± 0.5

C=C(C)SC1CC(C)=C1C < CC(=S)CC1(C)CC=C1C < C=C=C(C)CCSC(=C)C
0.0, 0.1 ± 0.7, 11.1 ± 0.7